Calculated reactions, lowest barriers found (gas phase, electronic energies; relative to separate molecules; products apart, ions in contact; from a machine-learned potential)

reactant: C/C=N/C(N)(O)C#N
product: C/C=N/C(=O)C#N.N
reaction energy: 10 ± 1 kcal/mol
barrier: 37 ± 1 kcal/mol

reactant: C/C=N/C(N)(O)C#N
product: CC=N.N#CC(N)=O
reaction energy: 2 ± 1 kcal/mol
barrier: 41 ± 1 kcal/mol

reactant: C/C=N/C(N)(O)C#N
product: CC=N.N#CC(=N)O
reaction energy: 13 ± 1 kcal/mol
barrier: 52 ± 1 kcal/mol

reactant: C/C=N/C(N)(O)C#N
product: C/C=N/C(=N)C#N.O
reaction energy: 11 ± 1 kcal/mol
barrier: 53 ± 1 kcal/mol

---

reactant: C=C=C1SB1S.S=CC1=CS1
product: C=C=C1SC2SC2=CSB1S
reaction energy: -71 ± 1 kcal/mol
barrier: 0 ± 1 kcal/mol

reactant: C=C=C1SB1S.S=CC1=CS1
product: S[B-]1=C(C2=[S+]C=C3SC3C2)S1
reaction energy: -73 ± 1 kcal/mol
barrier: 9 ± 1 kcal/mol

reactant: C=C=C1SB1S.S=CC1=CS1
product: C=C1SC=C2S[C@H]2[C@@]12SB2S
reaction energy: -71 ± 1 kcal/mol
barrier: 12 ± 2 kcal/mol

---

reactant: C=NC(=C=CNCO)CC
product: C=N/C(=C\C=N)CC.C=O
reaction energy: 0 ± 1 kcal/mol
barrier: 25 ± 1 kcal/mol

reactant: C=NC(=C=CNCO)CC
product: C=NC(=C=CN)CC.C=O
reaction energy: 19 ± 1 kcal/mol
barrier: 47 ± 1 kcal/mol

reactant: C=NC(=C=CNCO)CC
product: C#N.CCC#CCNCO
reaction energy: 8 ± 1 kcal/mol
barrier: 49 ± 1 kcal/mol

reactant: C=NC(=C=CNCO)CC
product: C=N/C(=C/C=N/CO)CC
reaction energy: -18 ± 1 kcal/mol
barrier: 52 ± 1 kcal/mol

reactant: C=NC(=C=CNCO)CC
product: CC/C(=N/C)C1=CN1CO
reaction energy: 35 ± 1 kcal/mol
barrier: 61 ± 1 kcal/mol

reactant: C=NC(=C=CNCO)CC
product: C=NC=C=C(CC)N=C.O
reaction energy: 15 ± 1 kcal/mol
barrier: 63 ± 1 kcal/mol

---

reactant: CSC(CCN)C(=O)[O-]
product: C[S-].NCCC1OC1=O
reaction energy: 47 ± 1 kcal/mol
barrier: 51 ± 1 kcal/mol

reactant: CSC(CCN)C(=O)[O-]
product: CS/C(CCN)=C(\[O-])O
reaction energy: 18 ± 1 kcal/mol
barrier: 51 ± 1 kcal/mol

reactant: CSC(CCN)C(=O)[O-]
product: COC(=O)C([S-])CCN
reaction energy: 12 ± 1 kcal/mol
barrier: 65 ± 1 kcal/mol

reactant: CSC(CCN)C(=O)[O-]
product: CS/C=C(\[O-])OCCN
reaction energy: 29 ± 1 kcal/mol
barrier: 96 ± 1 kcal/mol

---

reactant: C#CC(C)C(=O)[O-]
product: CC1[C-]=COC1=O
reaction energy: 20 ± 1 kcal/mol
barrier: 26 ± 1 kcal/mol

reactant: C#CC(C)C(=O)[O-]
product: C#C/C(C)=C(/[O-])O
reaction energy: 10 ± 1 kcal/mol
barrier: 45 ± 1 kcal/mol

---

reactant: C1=NNS1.S=C/C(Br)=C\Cl
product: N=N[C@H]1SSC=C(Br)[C@@H]1Cl
reaction energy: -51 ± 1 kcal/mol
barrier: 21 ± 1 kcal/mol

reactant: C1=NNS1.S=C/C(Br)=C\Cl
product: S/C=C(/Br)C(Cl)C1=NNS1
reaction energy: -28 ± 1 kcal/mol
barrier: 21 ± 1 kcal/mol

reactant: C1=NNS1.S=C/C(Br)=C\Cl
product: Cl/C=C(/Br)CSN1N=CS1
reaction energy: -17 ± 1 kcal/mol
barrier: 38 ± 1 kcal/mol